Lowest calculated barriers found (gas phase, no zero-point energy; reactants and products apart; closed-shell steps only; machine-learned potential)

C[C@@]12CS[C@@H](C1)O2

| product | reaction energy (kcal/mol) | barrier (kcal/mol) |
|---|---|---|
| C=CSCC(C)=O | -8.1 ± 0.5 | 42.9 ± 2.1 |
| C/C(=C/S)CC=O | -6.6 ± 0.5 | 48.2 ± 0.5 |
| CC1(CS)C=CO1 | 15.1 ± 0.5 | 55.4 ± 0.6 |
| CC1(O)C[C]SC1 | 24.3 ± 0.5 | 69.0 ± 0.5 |
| CC1(CC=S)CO1 | 13.6 ± 0.5 | 70.0 ± 0.5 |
| C[C@@]12[CH-][C@@H]([OH+]1)SC2 | 76.2 ± 0.5 | 80.0 ± 0.5 |

C=C[C@@H]1C[C@@](O)([C@@H](C)N)S1

| product | reaction energy (kcal/mol) | barrier (kcal/mol) |
|---|---|---|
| C=C[C@@H](S)CC(=O)[C@@H](C)N | -4.0 ± 0.7 | 39.5 ± 0.7 |
| C=C(O)C(C)N.C=CC=S | 23.3 ± 0.7 | 48.2 ± 0.7 |
| C=CC=C.CC(N)C(O)=S | 13.3 ± 0.7 | 60.6 ± 0.7 |
| C=C[C@@H]1C[C@@](O)([C@@H]([CH2-])[NH3+])S1 | 68.9 ± 0.7 | 71.8 ± 0.7 |
| C=C[C@H](C)SC(=O)[C@@H](C)N | -11.1 ± 0.7 | 82.4 ± 0.7 |

CO/C=C(/C1CC1)C(C)(C)C

| product | reaction energy (kcal/mol) | barrier (kcal/mol) |
|---|---|---|
| C=C/C=C(\COC)C(C)(C)C | -7.8 ± 0.4 | 59.1 ± 2.1 |
| C=CC/C(=C/OC)C(C)(C)C | -4.5 ± 0.4 | 61.3 ± 0.4 |

N#C/C=C\C1CC1

| product | reaction energy (kcal/mol) | barrier (kcal/mol) |
|---|---|---|
| C1=CC=CCCN=1 | 22.5 ± 0.5 | 55.4 ± 2.1 |
| N#CC1C=CCC1 | -19.5 ± 0.5 | 57.2 ± 2.1 |
| C/C=C/C=C\C#N | -10.6 ± 0.5 | 58.5 ± 2.1 |
| C=C/C=C\CC#N | -4.2 ± 0.5 | 58.7 ± 0.5 |
| C1=CC2N=C2CC1 | 24.9 ± 0.5 | 61.4 ± 2.1 |
| [C-]#[N+]/C=C\C1CC1 | 23.3 ± 0.5 | 62.4 ± 0.5 |
| CCC=C=CC#N | 7.7 ± 0.5 | 63.1 ± 2.1 |
| N=C=CC=C1CC1 | 36.4 ± 0.5 | 72.5 ± 0.5 |
| N=C1C=C[C@@H]2C[C@H]12 | -0.4 ± 0.5 | 95.1 ± 0.6 |
| N=C=C=CC1CC1 | 40.0 ± 0.5 | 111.0 ± 0.5 |

S=C1CC1(S)Cl.SC1CCSC1

| product | reaction energy (kcal/mol) | barrier (kcal/mol) |
|---|---|---|
| S[C@@H](Cl)C[C]SS[C@H]1CCSC1 | -7.5 ± 0.8 | 36.5 ± 0.9 |
| S[C@@]1(Cl)C[C@@H]1SS[C@@H]1CCSC1 | -38.1 ± 0.8 | 39.0 ± 0.8 |
| S=C[C@@](S)(Cl)CS[C@@H]1CCSC1 | -37.5 ± 0.8 | 50.9 ± 2.2 |

BNCCF

| product | reaction energy (kcal/mol) | barrier (kcal/mol) |
|---|---|---|
| F[BH2-][NH+]1CC1 | 1.3 ± 0.3 | 53.1 ± 0.4 |
| BNC=C.F | 9.1 ± 0.3 | 66.0 ± 0.3 |
| FC1BNC1.[H][H] | 38.4 ± 0.3 | 76.0 ± 0.4 |